Isomers by computed energy, kcal/mol (gas phase, electronic energies; best shapes found; ±0.6 kcal/mol)

isomer,energy
N#CCCC(=O)/C=C\O,0.0
N#CCC/C(O)=C/C=O,1.5
N#C[C@@H]1CC(=O)[C@@H]1CO,18.2
N=C=CCC(=O)/C=C\O,27.8
N=C1CCC(=C=CO)O1,36.1
OC1C=C2CCC(=N1)O2,72.7